Calculated reaction energies (electronic energies, gas phase; reactants and products apart; closed-shell steps only; ±0.6 kcal/mol)

C=C1SC(C)CP1Br
* C=CCP(Br)C(C)=S, ΔE +19.7 kcal/mol
* CC1CP=C(CBr)S1, ΔE +17.3 kcal/mol  ([1,3] shift of a group)
* Br.C=C1P=CC(C)S1, ΔE +37.4 kcal/mol  (loss of hydrogen bromide)
* C=CCP(Br)C(=C)S, ΔE +23.6 kcal/mol
* C=C(S)P(Br)/C=C/C, ΔE +21.1 kcal/mol
* C=C(S)P(Br)/C=C\C, ΔE +22.5 kcal/mol
* C/C=C/P(Br)C(C)=S, ΔE +18.0 kcal/mol

---

[SiH3]C/C(Cl)=C1\COCO1
* C=C(Cl)C1=COCO1.[SiH4], ΔE +29.3 kcal/mol
* C=C(OC=O)C(Cl)C[SiH3], ΔE -12.9 kcal/mol
* Cl.[SiH3]C=C=C1COCO1, ΔE +31.3 kcal/mol  (loss of hydrogen chloride)
* C[SiH2]/C(Cl)=C1\COCO1, ΔE -12.6 kcal/mol

---

C/C(C=N)=C\F
* CC1=CNC1F, ΔE +17.8 kcal/mol  (ring closure (ring of 4))
* CC1(CF)C=N1, ΔE +27.1 kcal/mol
* C#N.C/C=C\F, ΔE +13.8 kcal/mol  (loss of hydrogen cyanide)

---

C1CC[C@H]([C@H]2CS2)NC1
* SC/C=C1\CCCCN1, ΔE +1.1 kcal/mol
* S=CCC1CCCCN1, ΔE +4.2 kcal/mol
* [CH-]1CC[C@H]([C@H]2CS2)[NH2+]C1, ΔE +71.0 kcal/mol  (hydrogen shift)

---

CNC(NC)C(C)C
* C/N=C\C(C)C.CN, ΔE +15.3 kcal/mol  (loss of methylamine)
* CN.CNC=C(C)C, ΔE +15.5 kcal/mol  (loss of methylamine)
* C/N=C/NC.CCC, ΔE +6.1 kcal/mol

---

CC1=CC(CBr)C1
* C=C(C)/C=C/CBr, ΔE -9.1 kcal/mol  (ring opening)
* C=C(C)/C=C\CBr, ΔE -5.3 kcal/mol  (ring opening)
* CC1=CCC(Br)C1, ΔE -23.8 kcal/mol
* Br.C=C1C=C(C)C1, ΔE +19.9 kcal/mol  (loss of hydrogen bromide)

---

C1=CC2(CN2)O1.SCC1C[SiH2]1
* C1[SiH2][C@H]1CS[C@@H]1C[C@]2(CN2)O1, ΔE -32.6 kcal/mol  (addition)
* SC[C@H]1C[Si@H]1OC/C=C1\CN1, ΔE -56.9 kcal/mol

---

C[C@H]1C=C[C@@]1(N)F
* C/C=C\C=C(/N)F, ΔE -9.1 kcal/mol  (ring opening)
* C=CC(C)C(=N)F, ΔE -13.5 kcal/mol